Calculated reactions, lowest barriers found (electronic energies, gas phase; products apart; closed-shell steps only)

From CC=C=C(SC)SCC

| product | reaction energy (kcal/mol) | barrier (kcal/mol) |
|---|---|---|
| C/C=C\C(=S)SC.C=C | 3.7 ± 0.6 | 39.9 ± 0.6 |
| CC=S.CCC#CSC | 23.6 ± 0.6 | 45.0 ± 0.6 |
| C=S.CCC#CSCC | 28.9 ± 0.6 | 45.2 ± 0.6 |
| C=CC#CSCC.CS | 24.0 ± 0.6 | 62.7 ± 2.1 |
| C/C=C(\CC)C(=S)SC | -25.6 ± 0.6 | 65.1 ± 0.6 |

From CCN=C=N[C]C1=CC1

| product | reaction energy (kcal/mol) | barrier (kcal/mol) |
|---|---|---|
| [C-]#[N+]/C(=N\CC)C1=CC1 | -41.1 ± 0.6 | 34.0 ± 0.7 |
| C=C.N#CN[C]C1=CC1 | 9.8 ± 0.6 | 42.9 ± 0.7 |
| C1=CC=1.[C-]#[N+]/C=N\CC | 10.8 ± 0.6 | 44.6 ± 0.7 |
| C#CC[C]N=C=NCC | -15.5 ± 0.6 | 50.8 ± 2.1 |

From CSCC(CC=O)c1ccc(N)cc1

| product | reaction energy (kcal/mol) | barrier (kcal/mol) |
|---|---|---|
| CSC[C@H]1C=CO[C@@H]2C=C(N)C=C[C@H]21 | 28.9 ± 1.0 | 76.3 ± 1.0 |